Computed reactions and their energies (gas phase, electronic energies; reactants and products apart; closed-shell steps only; from a machine-learned potential, ±0.8 kcal/mol)

C=C(C)/C=C(\C)C(=S)COC
1. C=C(C=C(C)C)C(=S)COC; energy change +1 kcal/mol
2. C=C(C(=S)COC)[C@H]1C[C@@H]1C; energy change +10 kcal/mol
3. C=C(C)[C@H]1S[C@H](COC)C1=C; energy change +4 kcal/mol
C=C(F)[C@H](C)[C@@H](C)CO
1. C[C@H]1CO[C@](C)(F)[C@@H]1C; energy change -24 kcal/mol
2. C=C(F)C(C)CC.C=O; energy change +19 kcal/mol
CC[C@]1(C)C[C@H]1[C@@H](N)NC
1. CC[C@]1(C)C[C@H]1C=N.CN; energy change +15 kcal/mol
2. CCC1(C)CC1.CNC=N; energy change +9 kcal/mol
C=NPCCN.O=CN1CCC1
1. NCC/P=N/COCN1CCC1; energy change +8 kcal/mol
2. C=NP(CCN)C(O)N1CCC1; energy change -4 kcal/mol
3. NCCPN1CCCN(C=O)C1; energy change -45 kcal/mol
4. C=NP[C@H](CN)[C@@H](O)N1CCC1; energy change -4 kcal/mol
C=C(Cl)C(=N)O.CC=C=NCN
1. C/C=C(/N=C/N)C(C)(Cl)C(=N)O; energy change -41 kcal/mol
2. C=C(Cl)C(N)(O)NCN=C=CC; energy change -8 kcal/mol
3. CC=C=NCNC/C(Cl)=C(/N)O; energy change -11 kcal/mol
4. C=C(Cl)/C(O)=N/C(=C/C)NCN; energy change -24 kcal/mol
O=CC1N=C[C]O1
1. O=C=C/N=C\C=O; energy change -34 kcal/mol
2. C#N.[c-]1occ[o+]1; energy change -6 kcal/mol
CON1CCON=C1Cl
1. C=O.ClC1=NCCON1; energy change -21 kcal/mol
2. C=C.CO/N=C(\Cl)N=O; energy change +35 kcal/mol
C#CN(CN1NN1)OC
1. C=C=NCN1NN1.C=O; energy change -38 kcal/mol
2. C#CN(C/N=[NH+]\[NH-])OC; energy change -24 kcal/mol